Isomers by computed energy, kJ/mol (gas phase, electronic energies; best shapes found; ±3 kJ/mol)

CC1=NCC(=S)NC1(O)P  0
CC1=NCC(S)=NC1(O)P  22
C/C(=N/CC(=N)S)C(=O)P  80
C/N=C(/C)C(O)(P)N=C=S  84

C#CC(=S)OCSC  0
SC1=C=CCSCO1  10
CSCOC1=C=CS1  227

CC(=O)/C=C\C=N  0
CC(=O)C1C=NC1  58
CC(=O)[C@H]1[C@@H]2N[C@@H]21  177
C=C(O)[C@H]1[C@@H]2N[C@@H]21  241
C/C(O)=C1/[C@H]2N[C@@H]12  258
C/C([O-])=C/C1C=[NH+]1  272

C=C1CCC(F)CC1=C  0
C=C1C[C@@H](F)[C@@H]2C[C@]12C  32
FC1CCC2=C(CC2)C1  37

CC(=O)C(F)=C=C(N)C(N)=O  0
C/C(O)=N/C(=C=CF)C(N)=O  23
CC(=O)NC(=C=CF)C(=N)O  37
CC(=O)N/C(C#CF)=C(/N)O  99
CC(=O)N/C(C#CF)=C(/[NH3+])[O-]  215

C=C1CN(C)/C(=C(\C)F)N1  0
C=C=N/C(=C(/C)F)N(C)C  106
CN(C)C1=N[C]CC1(C)F  162